Substituent effects on [R]C1=CC(=O)OC1=O with cyclopentadiene ([4+2] cycloaddition), calculated (gas phase, no zero-point energy; relative to separate molecules; lowest routes found)

R = 4-pyridyl: C1=CCC=C1.O=C1C=C(c2ccncc2)C(=O)O1 → O=C1OC(=O)[C@@]2(c3ccncc3)[C@H]3C=C[C@H](C3)[C@@H]12

| R | barrier (kcal/mol) | reaction energy (kcal/mol) |
|---|---|---|
| methoxymethyl | 12.0 ± 0.6 | -29.4 ± 0.6 |
| carbamoyl | 2.8 ± 1.1 | -31.0 ± 1.1 |
| cyano | 3.3 ± 1.0 | -31.5 ± 1.0 |
| 4-pyridyl | 7.8 ± 1.3 | -25.9 ± 1.3 |
| propargyl | 11.8 ± 0.6 | -28.5 ± 0.6 |
| cyclopropyl | 11.6 ± 0.6 | -25.9 ± 0.6 |
| H | 10.3 ± 0.5 | -30.9 ± 0.5 |